[1,5] shift of a group, calculated barrier (gas phase, electronic energies; closed-shell steps only; from a machine-learned potential, ±0.7 kcal/mol)

barrier in kcal/mol
O=C/N=C1/C[SiH2]1>>C=C1N=CO[SiH2]1  4.7
C=NC1=C(/C=C\CC)N1O>>CC/C=C\C1=NC/1=N\CO  25.9
C=C1CC2=NC[Si]1(N)C2=O>>C=NC1=C2O[Si]2(N)C(=C)C1  43.5
CC12C=CC=C(CCC1)N2>>CC1=CC=CC2(CCC2)N1  44.8
C/C(CS)=C(/C=C\O)CO>>C=C(C)/C(=C\C(O)S)CO  48.6
CC(O)c1ccnn1O>>C[C@H](O)[C@@]1(O)C=CN=N1  53.3
O=NC(Br)n1occc1=O>>O=C/C=C1/ON1C(Br)N=O  54.2
C=C1CSC2=C1[SiH](C)CC2>>C[SiH]1CCC(=S)C1=C1CC1  60.2
CC1COC=N/C1=C/C=O>>CO/C=C\C1=CCOC=N1  77.9
NC1C=C2OCC=C2O1>>NC1COc2ccoc21  91.6